Easiest reactions found, calculated (gas phase, no zero-point energy; reactants and products apart; closed-shell steps only)

Reactions of C=C(O)SCC.C=C/N=C\CF

| product | barrier (kJ/mol) | reaction energy (kJ/mol) | kind |
|---|---|---|---|
| CCSC(=O)CC(C)/N=C\CF | 93 ± 4 | -194 ± 4 | addition |


Reactions of C=C/C(=N\C)OCCN

| product | barrier (kJ/mol) | reaction energy (kJ/mol) | kind |
|---|---|---|---|
| C=N/C(=C\C)OCCN | 170 ± 3 | 34 ± 3 | [1,5] hydrogen shift |
| C/N=C1\CCNCCO1 | 219 ± 3 | -20 ± 3 |  |
| C/N=C1\CCC(N)CO1 | 415 ± 3 | -58 ± 3 |  |


Reactions of ONC1CCOC12CC2

| product | barrier (kJ/mol) | reaction energy (kJ/mol) | kind |
|---|---|---|---|
| N=C1CCOC12CC2.O | 262 ± 3 | -124 ± 3 | loss of water |
| OCCC(NO)C1=CC1 | 342 ± 3 | 149 ± 3 |  |
| CCOC1(/C=N\O)CC1 | 405 ± 3 | 20 ± 3 |  |


Reactions of C=C/N=C/CO.O=NC(=O)CS

| product | barrier (kJ/mol) | reaction energy (kJ/mol) | kind |
|---|---|---|---|
| C=CN(/C=C/O)C(O)(CS)N=O | 109 ± 9 | -44 ± 9 | addition |
| C=CNC(CO)O/C(=C/S)N=O | 122 ± 9 | -42 ± 9 | addition |
| C=C=N[C@H](CO)[C@](O)(CS)N=O | 172 ± 9 | -51 ± 9 | addition |


Reactions of C1NC2=C1N=NN2.CB1CO1

| product | barrier (kJ/mol) | reaction energy (kJ/mol) | kind |
|---|---|---|---|
| CB(O)CN1N=C2CNC2=N1 | 74 ± 3 | -249 ± 3 |  |


Reactions of CCC[C@]1(N(C)CO)C[C@@H]1N

| product | barrier (kJ/mol) | reaction energy (kJ/mol) | kind |
|---|---|---|---|
| C=O.CCC[C@]1(NC)C[C@@H]1N | 176 ± 3 | 66 ± 3 | loss of formaldehyde |


Reactions of C/C=C/C(C)(O)NN

| product | barrier (kJ/mol) | reaction energy (kJ/mol) | kind |
|---|---|---|---|
| C/C=C/C(C)=O.NN | 184 ± 2 | 41 ± 2 |  |
| C=CC.CC(=O)NN | 314 ± 2 | -9 ± 2 | loss of propene |
| C.C/C=C/C(=O)NN | 318 ± 2 | -31 ± 2 | loss of methane |


Reactions of CCCO/N=C1/NC1S

| product | barrier (kJ/mol) | reaction energy (kJ/mol) | kind |
|---|---|---|---|
| CCC[OH+]/N=C(/[NH-])C=S | 113 ± 3 | 70 ± 3 |  |
| CCCONC(=N)C=S | 156 ± 9 | -100 ± 3 |  |
| CCCO/N=C1C=N\1.S | 253 ± 3 | 119 ± 3 | loss of hydrogen sulfide |
| CCCONC1=NC1S | 327 ± 3 | 7 ± 3 | [1,3] hydrogen shift |